Calculated relative energies of isomers, kJ/mol (gas phase, no zero-point energy; best shapes found; from a machine-learned potential, ±2 kJ/mol)

| isomer | energy |
|---|---|
| CC1=COC(C)=C(C)O1 | 0 |
| C=C1OC[C@@]2(C)O[C@@]12C | 16 |
| C=C=C(C)O/C=C(/C)O | 109 |
| C=C=CO/C(C)=C(/C)O | 126 |

| isomer | energy |
|---|---|
| CC(=N)CC(CO)C(C)C | 0 |
| CC(=N)C(C)(C)C(C)CO | 12 |
| CC1(C)[C@@H](CO)C[C@@]1(C)N | 30 |
| C=CC(C)(C)C(C)(N)CO | 56 |